Computed reactions, easiest found (electronic energies, gas phase; products apart)

reaction, barrier, reaction energy (kcal/mol)
C=NSC(C)(CC)NC#N>>C=NSC(=C)CC.N=C=N,54.4 ± 0.7,25.5 ± 0.7
C=NSC(C)(CC)NC#N>>C=NS/C(C)=C\C.N=C=N,58.1 ± 0.7,23.7 ± 0.7
C=NSC(C)(CC)NC#N>>C=C(CC)NC#N.CN=S,59.8 ± 0.7,40.2 ± 2.1
C=NSC(C)(CC)NC#N>>C=NS/C(C)=N\C#N.CC,92.9 ± 0.7,16.3 ± 0.7